Addition: 15 computed examples (electronic energies, gas phase; relative to separate molecules; closed-shell steps only; from a machine-learned potential)

barrier, reaction energy in kJ/mol
- O=C1CC1(O)O.[SiH3]C1=NN1 → OC1(O)CC1(O)N1N=C1[SiH3]: 23 ± 3, -132 ± 3
- FC1CC(=S)O1.NC(F)C1=CN1 → N[C@@H](F)[C@]1(S[C@@H]2C[C@@H](F)O2)C=N1: 27 ± 4, -179 ± 4
- Br.COC(=O)OC → COC(O)(Br)OC: 66 ± 2, 38 ± 2
- COC(=O)OCCl.O=CO → COC(O)(OC=O)OCCl: 83 ± 3, 36 ± 3
- COCCOC(=O)OC.O=[O+][O-] → COC(=O)OCCOCOOO: 92 ± 9, -210 ± 2
- COC(=O)OCc1ccc(OC)cc1.O=[O+][O-] → COc1ccc(COC(=O)OCOOO)cc1: 110 ± 9, -213 ± 3
- C#CC(C)(O)O.PC1=NCC=C1 → CC(O)(O)/C=C/C1C=CN=C1P: 117 ± 4, -166 ± 4
- C=CO.COC(=O)OCCN → COC(O)(CC=O)OCCN: 128 ± 3, -5 ± 3
- N/C(O)=C\CS.O=c1o[nH]nc1Cl → N=C(O)[C@@H](CS)[C@]1(O)ONN=C1Cl: 131 ± 4, -42 ± 4
- ClC#CC1NS1.N=C[C@H]1[C@H]2O[C@@H]12 → N[C@@H](C(Cl)=C=C1NS1)[C@@H]1[C@@H]2O[C@@H]21: 134 ± 4, -88 ± 4
- COC(=O)OCC#N.Oc1ccccc1 → CO[C@@](O)(OCC#N)[C@@H]1C=CC=CC1=O: 159 ± 4, 81 ± 4
- CN.COC(=O)OC → CNC(O)(OC)OC: 176 ± 2, 22 ± 2
- C=C/C=C/OC.COCOC(=O)OC → C/C=C\[C@@H](OC)[C@H](OC)OC(=O)OC: 236 ± 2, -81 ± 2
- COC(=O)OC[SiH3].c1cc[nH]c1 → O=C(OC[SiH3])OCC1C=CCN1: 284 ± 4, 15 ± 4
- COC(=O)OCC=O.O=CO → COC(O)(OCC=O)C(=O)O: 289 ± 2, 29 ± 2